Calculated reactions, lowest barriers found (gas phase, no zero-point energy; products apart, ions in contact; machine-learned potential)

**CC1(Br)CCOC1**

| product | barrier (kcal/mol) | reaction energy (kcal/mol) |
|---|---|---|
| Br.C=C1CCOC1 | 47.4 ± 0.5 | 23.3 ± 0.5 |
| Br.CC1=CCOC1 | 50.6 ± 0.5 | 20.2 ± 0.6 |
| Br.CC1=COCC1 | 53.0 ± 0.5 | 17.8 ± 0.5 |
| C[C@@H]1CCO[C@@H]1Br | 54.8 ± 0.5 | -3.6 ± 0.5 |
| C[C@@H]1COC[C@@H]1Br | 61.0 ± 0.5 | 1.9 ± 0.5 |
| BrCC1CCOC1 | 65.7 ± 0.5 | 3.0 ± 0.5 |
| C=C(CBr)CCO | 74.4 ± 0.5 | 9.6 ± 0.5 |
| CC1=CC[OH+]C1.[Br-] | 78.3 ± 0.5 | 52.6 ± 0.6 |

* * *

**CN1CC=C=NC1F**

| product | barrier (kcal/mol) | reaction energy (kcal/mol) |
|---|---|---|
| C/N=C\F.C=CC#N | 10.5 ± 0.6 | -26.8 ± 0.6 |
| C#C/N=C/F.C=NC | 25.7 ± 0.6 | 17.9 ± 0.6 |
| [C-]#[N+]C(F)N(C)C=C | 45.1 ± 0.6 | -18.7 ± 0.6 |

* * *

**C=C(N=O)SN/C(C)=C/C**

| product | barrier (kcal/mol) | reaction energy (kcal/mol) |
|---|---|---|
| CC(=N)C(C)CC(=S)N=O | 17.7 ± 0.7 | -14.3 ± 2.1 |
| C=C1SN=C(C)C(C)N1O | 30.5 ± 0.7 | -25.5 ± 0.7 |
| C/C=C(\C)NSC1=NOC1 | 37.1 ± 0.7 | 0.4 ± 0.7 |
| C=C1NOC(C)C(C)=NS1 | 37.5 ± 0.7 | -14.4 ± 0.7 |
| C=C1NOC(C)C(=C)NS1 | 38.2 ± 0.7 | -7.5 ± 0.7 |
| C=C(N=O)S/N=C(\C)CC | 61.9 ± 0.7 | -3.4 ± 0.7 |